[1,3] hydrogen shift, calculated barrier and reaction energy (gas phase, no zero-point energy; closed-shell steps only; ±0.03 eV)

(barrier, reaction energy; eV)
CC(=O)C(C)(F)C#CO | C=C(O)C(C)(F)C#CO | 3.14 | 0.51
C/C=N\Nc1cnc(C)o1 | C/C=N\N=C1\CN=C(C)O1 | 3.18 | -0.03
CC#C/N=C(\O)CS | CC#CN/C(O)=C/S | 2.93 | 0.53
[BH3-][O+]=S(=O)(Cl)CSC | [BH3-][OH+]S(=O)(Cl)=CSC | 2.99 | 2.09
C=C1CC(Cl)=C1Cl | CC1=CC(Cl)=C1Cl | 3.65 | 1.46
C#CCC(F)C(=O)OC | C#CC/C(F)=C(\O)OC | 3.32 | 1.28